Calculated relative energies of isomers, kcal/mol (electronic energies, gas phase; best shapes found; from a machine-learned potential, ±0.7 kcal/mol)

| isomer | energy |
|---|---|
| CC#C/C(C)=N/C=C/C | 0 |
| C=C[C@H]1N[C@@]1(C)C#CC | 15 |
| CC=C=C(C)C1N=C1C | 17 |
| C=C=C=C(C)N1CC1C | 25 |
| CC#C[C@@]1(C)[C@H]2[C@H](C)N21 | 26 |
| CC=C=C(C)N1C=C1C | 56 |

| isomer | energy |
|---|---|
| CC(/C=C/CO)CC(N)=O | 0 |
| C=C(N)OC(/C=C/C)CO | 31 |
| C=C(N)O[C@@H]1CO[C@@H]1CC | 38 |

| isomer | energy |
|---|---|
| C/N=C1\C=CCC(N)NC1 | 0 |
| C=C/C=C(\C/N=C/N)NC | 2 |
| CN[C@@]12C=CC[C@@H](N)N1C2 | 10 |
| C/N=C(\C=C/CC=N)CN | 12 |

| isomer | energy |
|---|---|
| NC(=O)N1CC(=O)C=N1 | 0 |
| NC(=O)C1NN=CC1=O | 4 |
| [N-]=[N+]=CC(=O)CC(N)=O | 13 |